Computed activation energies (electronic energies, gas phase; closed-shell steps only; machine-learned potential)

**CC/C(C)=C(/C)CC[SiH2]C**
  CC[C@]1(C)[C@H](C)[C@@H]1C[SiH2]C   barrier 315 ± 3 kJ/mol
  C=C(C)/C(C)=C\C.C[SiH2]C   barrier 317 ± 9 kJ/mol
  C.C=C(C)/C(C)=C\C[SiH2]C   barrier 338 ± 9 kJ/mol
  CC[C@@]1(C)[C@@H](C)CC[Si@@H]1C   barrier 397 ± 3 kJ/mol

**CC1(O)N=COCO1**
  C/C(O)=N/C=O.C=O   barrier 130 ± 2 kJ/mol
  CC(=O)/N=C\OCO   barrier 179 ± 2 kJ/mol
  CC(=O)OCOC=N   barrier 206 ± 2 kJ/mol